Calculated reactions (electronic energies, gas phase; products apart; closed-shell steps only; machine-learned potential)

C#C[C@@H](O)C[C@@H:1]1[CH2:2][O:3]1>>C#CC(O)C[C:1]([CH3:2])=[O:3]
broken C1–H4, C2–O3; formed C2–H4
ΔE -30 ± 1 kcal/mol, activation energy 63 ± 2 kcal/mol

C#C[C@H:1]([CH2:2][C@@H]1CO1)[OH:3]>>C#C[CH:1]=[O:3].C1OC1[CH3:2]
broken C1–C2, O3–H4; formed C2–H4
ΔE 16 ± 1 kcal/mol, activation energy 96 ± 1 kcal/mol

COC[CH:1]([OH:2])[c:3]1ccc(C)cc1>>COC[CH:1]=[O:2].Cc1cc[cH:3]cc1
broken C1–C3, O2–H4; formed C3–H4
ΔE 19 ± 1 kcal/mol, activation energy 90 ± 1 kcal/mol

Cc1ccc(C(O)[CH2:1][O:2][CH3:3])cc1>>Cc1ccc(C(O)[CH:1]=[O:2])cc1.[CH4:3]
broken C1–H4, O2–C3; formed C3–H4
ΔE 3 ± 1 kcal/mol, activation energy 91 ± 2 kcal/mol